Computed reactions and barriers (electronic energies, gas phase; products apart; from a machine-learned potential)

CC[C@@H](C)N([OH:1])[C@@H:2](O)[Cl:3]>>CCC(C)/[N+]([O-:1])=[CH:2]/O.[ClH:3]
broken O1-H4, C2-Cl3; formed Cl3-H4
ΔE = 6.0 ± 0.6 kcal/mol; activation energy 6.1 ± 0.6 kcal/mol

CC[C@@H](C)N(O)[C@@H:1]([OH:2])[Cl:3]>>CCC(C)N(O)[CH:1]=[O:2].[ClH:3]
broken C1-Cl3, O2-H4; formed Cl3-H4
ΔE = -0.3 ± 0.6 kcal/mol; activation energy 11.6 ± 0.6 kcal/mol

CC[C@@H:1](C)[N:2]([C@@H](O)Cl)[OH:3]>>CC/[C:1](C)=[N:2]/C(O)Cl.[OH2:3]
broken C1-H4, N2-O3; formed O3-H4
ΔE = -26.8 ± 0.6 kcal/mol; activation energy 67.0 ± 0.6 kcal/mol

CC[C@@H:1]([CH3:2])[N:3](O)[C@@H](O)Cl>>CC[CH:1]=[CH2:2].OC(Cl)[NH:3]O
broken C1-N3, C2-H4; formed N3-H4
ΔE = 23.7 ± 0.6 kcal/mol; activation energy 78.7 ± 0.7 kcal/mol

C[CH2:1][C@@H:2](C)[N:3]([C@@H](O)Cl)[OH:4]>>C/[CH:2]=[N:3]/C(O)Cl.C[CH2:1][OH:4]
broken C1-C2, N3-O4; formed C1-O4
ΔE = -11.2 ± 0.6 kcal/mol; activation energy 94.7 ± 2.1 kcal/mol